Computed reactant, transition state and product (gas phase, electronic energies; from a machine-learned potential, ±0.4 kcal/mol)

CB1C/C1=C\Br → C=C1B(C)C1Br ([1,3] shift of a group)

12
reactant, positions in Å
C -1.70 0.68 -0.97
B -0.60 0.06 -0.09
C -0.20 -0.84 1.11
C 0.83 -0.08 0.33
C 2.14 0.11 0.28
Br 3.33 -0.73 1.49
H -1.34 0.97 -1.96
H -2.01 1.61 -0.47
H -2.59 0.06 -1.06
H -0.39 -0.52 2.13
H -0.19 -1.92 1.02
H 2.65 0.74 -0.43

12
transition state, 12.7 kcal/mol above the reactant
C -1.14 1.16 -0.33
B -0.24 -0.10 -0.25
C -0.22 -1.51 0.68
C 0.78 -1.18 -0.27
C 1.54 -0.04 -0.15
Br 2.27 0.61 1.53
H -0.85 1.81 -1.15
H -1.02 1.72 0.60
H -2.19 0.90 -0.42
H -0.07 -1.40 1.76
H -0.95 -2.25 0.38
H 2.03 0.44 -0.99

12
product, +2.8 kcal/mol relative to the reactant
C -1.19 1.47 -0.76
B -0.18 0.41 -0.28
C 0.07 -2.10 0.90
C 0.20 -0.87 0.41
C 1.29 0.13 0.16
Br 1.89 1.19 1.68
H -0.79 2.07 -1.57
H -1.34 2.15 0.08
H -2.16 1.06 -1.03
H 0.90 -2.60 1.39
H -0.87 -2.63 0.84
H 2.13 -0.15 -0.45

Bond lengths, start to saddle to product (Å; atoms in order): B2–C3 1.55, 1.69, 2.78; B2–C5 2.77, 1.79, 1.55